[1,5] shift of a group, calculated barrier (electronic energies, gas phase; closed-shell steps only; from a machine-learned potential)

barrier in kJ/mol
COC1=C(C2=NC2)OC1>>CN1C/C1=C1\OCC1=O  257 ± 3
C=CC1(S)C=CN=C1C=O>>C=CC1=C(C=O)N=CC1S  137 ± 3
CC1(F)N=CC=C(S)O1>>CC1(S)C=CN=C(F)O1  301 ± 3
C=CC1(S)C=CN=C1C=O>>C=CC1C=NC(C=O)=C1S  136 ± 3
C=C(OC)/C(C)=C\NC>>CC/C(OC)=C(/C)C=N  285 ± 3
CP1CC=C1C=S>>C=CC1=CSP1C  112 ± 2
CCNC1=C(C)C=CC1(O)Cl>>CCNC1=C(O)C(Cl)C=C1C  142 ± 3
N=C(ON)C1=CSCO1>>NOC1=C(C=S)OCN1  269 ± 3
C1=CC(c2ccco2)CCC1>>C1=CC2/C=C\CCC/C=C/1O2  388 ± 9
CCNC1=C(C)C=CC1(O)Cl>>CCNC1=C(Cl)C(O)C=C1C  246 ± 3